Computed reactant, transition state and product (gas phase, electronic energies; ±0.03 eV)

CSCC=C=CS(C)=O → C=C/C=C/S(C)=O.C=S

19
reactant, positions in Å
C -1.65 -0.12 -1.61
C -0.62 0.58 -1.24
C 0.42 1.30 -0.90
C 1.84 0.86 -1.08
S -2.57 -1.27 -0.59
C -1.73 -0.96 0.96
O -3.94 -0.73 -0.47
S 2.84 0.99 0.42
C 1.99 -0.22 1.45
H -2.08 -0.04 -2.61
H 0.27 2.28 -0.47
H 1.88 -0.16 -1.47
H 2.35 1.51 -1.80
H -1.78 0.10 1.19
H -2.27 -1.54 1.70
H -0.70 -1.30 0.89
H 1.98 -1.20 0.97
H 0.97 0.11 1.66
H 2.54 -0.28 2.38

19
transition state, 1.76 eV above the reactant
C -1.50 -0.15 -0.96
C -0.28 0.35 -0.74
C 0.52 1.29 -1.39
C 1.92 0.97 -1.57
S -2.45 -1.25 0.06
C -1.58 -1.03 1.61
O -3.78 -0.61 0.21
S 2.55 1.09 0.23
C 1.80 -0.28 0.88
H -2.04 0.05 -1.88
H 0.22 2.33 -1.43
H 2.15 -0.04 -1.90
H 2.50 1.71 -2.12
H -1.51 0.03 1.85
H -2.19 -1.54 2.35
H -0.60 -1.49 1.56
H 2.10 -1.26 0.52
H 0.42 -0.09 0.17
H 1.52 -0.19 1.92

19
product, 0.42 eV relative to the reactant
C -1.21 0.67 -0.72
C -0.19 0.16 -1.42
C 0.75 0.98 -2.17
C 1.78 0.46 -2.85
S -2.31 -0.40 0.16
C -2.02 0.33 1.78
O -3.70 -0.03 -0.21
S 1.87 -0.67 1.32
C 2.29 -1.84 2.34
H -1.45 1.73 -0.69
H 0.58 2.05 -2.17
H 1.96 -0.61 -2.85
H 2.47 1.08 -3.40
H -2.30 1.38 1.74
H -2.66 -0.20 2.48
H -0.97 0.21 2.04
H 3.18 -2.45 2.17
H -0.03 -0.91 -1.42
H 1.72 -2.05 3.23

Bond lengths, start to saddle to product (Å; atoms in order): C4–S8 1.81, 1.91, 4.31; C9–H18 1.09, 1.56, 4.52; C2–H18 3.34, 1.24, 1.09


CC1(C)PC1(C)O → CC(=O)C(C)(C)P

18
reactant, positions in Å
C 0.62 0.26 1.55
C 0.60 0.15 0.05
C 1.26 1.33 -0.63
P 0.95 -1.51 -0.77
C -0.59 -0.44 -0.65
C -1.80 -0.89 0.13
O -1.04 0.19 -1.82
H 0.05 1.13 1.87
H 1.64 0.37 1.90
H 0.20 -0.62 2.04
H 1.39 1.18 -1.71
H 2.25 1.49 -0.21
H 0.66 2.23 -0.48
H 0.63 -2.32 0.34
H -2.39 -1.57 -0.48
H -1.53 -1.38 1.06
H -2.42 -0.02 0.36
H -0.40 0.07 -2.52

18
transition state, 1.46 eV above the reactant
C 0.61 0.15 1.48
C 0.57 0.02 -0.04
C 1.11 1.30 -0.70
P 1.61 -1.42 -0.77
C -0.74 -0.32 -0.57
C -1.97 -0.40 0.26
O -0.91 -0.54 -1.83
H -0.03 0.97 1.84
H 1.63 0.36 1.77
H 0.31 -0.77 1.96
H 1.06 1.25 -1.79
H 2.16 1.40 -0.42
H 0.56 2.18 -0.36
H 0.85 -2.44 -0.13
H -2.82 -0.71 -0.34
H -1.80 -1.12 1.06
H -2.16 0.56 0.74
H 0.04 -0.81 -2.13

18
product, -0.60 eV relative to the reactant
C 0.52 0.49 1.38
C 0.46 0.19 -0.12
C 1.02 1.36 -0.92
P 1.56 -1.29 -0.45
C -0.95 -0.13 -0.58
C -1.87 -0.88 0.36
O -1.34 0.21 -1.68
H -0.10 1.35 1.62
H 1.55 0.73 1.67
H 0.19 -0.35 1.99
H 0.97 1.16 -1.98
H 2.06 1.54 -0.63
H 0.44 2.26 -0.72
H 0.73 -2.30 0.08
H -2.74 -1.23 -0.20
H -1.37 -1.73 0.83
H -2.20 -0.21 1.15
H 1.14 -1.52 -1.78

Changing bonds at start, saddle and product (Å; atoms numbered as listed): P4–C5 1.88, 2.61, 2.77; O7–H18 0.96, 1.03, 3.03; P4–H18 2.71, 2.17, 1.41


CS(=O)C=C=CCC(F)F → C[S+](O)C=C=[C-]CC(F)F ([1,5] hydrogen shift)

18
reactant, positions in Å
C -0.16 1.64 0.95
C -0.99 0.85 0.35
C -1.69 0.01 -0.37
C -1.46 -1.47 -0.31
S 1.38 1.99 0.09
C 2.45 1.41 1.41
O 1.49 1.01 -1.01
C -0.71 -1.92 -1.54
F -1.48 -1.72 -2.64
F -0.46 -3.25 -1.46
H -0.31 2.12 1.91
H -2.41 0.39 -1.08
H -2.40 -2.02 -0.27
H -0.87 -1.73 0.56
H 2.29 2.02 2.30
H 2.21 0.36 1.61
H 3.47 1.51 1.07
H 0.23 -1.39 -1.68

18
transition state, 1.83 eV above the reactant
C -0.46 2.10 1.14
C -1.06 0.92 0.81
C -1.17 -0.05 -0.00
C -1.29 -1.53 -0.02
S 0.89 2.24 0.04
C 2.11 1.16 0.78
O 0.53 1.46 -1.25
C -0.44 -2.14 -1.10
F -0.90 -1.77 -2.33
F -0.53 -3.49 -1.03
H -0.99 3.02 1.32
H -0.40 0.70 -0.92
H -2.32 -1.82 -0.22
H -0.99 -1.98 0.93
H 2.46 1.63 1.70
H 1.62 0.21 1.01
H 2.91 1.02 0.07
H 0.61 -1.86 -1.05

18
product, 0.95 eV relative to the reactant
C -0.38 2.17 0.50
C -0.77 0.81 0.62
C -1.08 -0.35 0.71
C -1.49 -1.75 0.74
S 0.98 2.62 -0.28
C 2.19 1.38 0.20
O 1.02 2.23 -1.94
C -0.77 -2.56 -0.32
F -1.10 -2.11 -1.56
F -1.16 -3.85 -0.24
H -1.10 2.96 0.62
H 0.54 1.40 -2.06
H -2.56 -1.84 0.54
H -1.29 -2.22 1.70
H 2.44 1.56 1.24
H 1.75 0.40 0.08
H 3.06 1.50 -0.44
H 0.31 -2.53 -0.23

Changing bonds at start, saddle and product (Å; atoms numbered as listed): C3–H12 1.08, 1.41, 3.65; O7–H12 3.95, 1.24, 0.97